Loss of methanethiol: 8 computed examples (gas phase, electronic energies; products apart; closed-shell steps only)

(barrier, reaction energy; kcal/mol)
CSC(C)(P)CCC=O | C=C(P)CCC=O.CS | 70 ± 2 | +24 ± 1
C/C=C(/C)C(OOC)SC | C=C/C(C)=C\OOC.CS | 54 ± 1 | +21 ± 1
CCOCC(=O)C(C)(S)OC | CCOCC(=O)C(C)=O.CS | 81 ± 1 | +3 ± 1
COC(C=S)SC | COC=C=S.CS | 79 ± 1 | +30 ± 1
CSC(C)(P)CCC=O | CC(=P)CCC=O.CS | 56 ± 1 | +20 ± 1
CC/C(C)=C(\C#CN)SC | CCC(C)=C=C=C=N.CS | 56 ± 1 | +31 ± 1
C=CC(S)SC | C=CC=S.CS | 40 ± 1 | +17 ± 1
CO[C@@H](C)[C@](O)(Cl)SC | COC(C)C(=O)Cl.CS | 45 ± 1 | +6 ± 1